Easiest reactions found, calculated (gas phase, no zero-point energy; reactants and products apart; machine-learned potential, ±0.6 kcal/mol)

**C#[N+][O-].CO/C=C/C#N**
  CO/C=C/c1ncno1   activation energy 14.7 kcal/mol; ΔE -54.9 kcal/mol  ([3+2] cycloaddition)
  C#N.C[O+]([O-])/C=C/C#N   activation energy 67.4 kcal/mol; ΔE 63.4 kcal/mol  (substitution at oxygen)

* * *

**CC#C/C=C\C#N.Cl**
  CC=C=CC(Cl)C#N   activation energy 42.3 kcal/mol; ΔE -6.6 kcal/mol  (addition)
  CC(Cl)=C=CCC#N   activation energy 42.8 kcal/mol; ΔE -11.3 kcal/mol  (addition)
  CC#CC(Cl)CC#N   activation energy 43.0 kcal/mol; ΔE -11.8 kcal/mol  (addition)
  C/C=C(Cl)\C=C/C#N   activation energy 44.1 kcal/mol; ΔE -25.9 kcal/mol  (addition)
  C/C(Cl)=C\C=C/C#N   activation energy 45.0 kcal/mol; ΔE -30.9 kcal/mol  (addition)
  CC#CC(Cl)C=C=N   activation energy 46.3 kcal/mol; ΔE 14.3 kcal/mol  (addition)

* * *

**O=C=C1CC=CC1=S**
  O=C1SC2=CCC=C12   activation energy 53.2 kcal/mol; ΔE 9.4 kcal/mol
  O=C1SC2=CC=CC12   activation energy 65.6 kcal/mol; ΔE 12.5 kcal/mol
  O=CC1=CC=CC1=S   activation energy 78.2 kcal/mol; ΔE 7.5 kcal/mol  ([1,3] hydrogen shift)
  O=C=C1C=CC=C1S   activation energy 82.6 kcal/mol; ΔE 2.5 kcal/mol  ([1,5] hydrogen shift)